Calculated reactions (gas phase, no zero-point energy; products apart; ±0.03 eV)

F[C:3](F)([O:2][SiH2:1]Cl)[F:4] → Cl[SiH2:1][F:4].F[C:3](F)=[O:2] (fragmentation): broken Si1-O2, C3-F4; formed Si1-F4; Ea = 1.45 eV; energy change -0.12 eV

F[C:3](F)(F)[O:2][SiH2:1]Cl → Cl[SiH:1]=[O:2].F[CH:3](F)F (fragmentation): broken Si1-H4, O2-C3; formed C3-H4; Ea = 4.82 eV; energy change +1.47 eV

* * *

BrC(=C=C=C[BH2:1])CO[NH2:2] → BrC1=C=C=C[BH2-:1][NH2+:2]OC1 (ring closure (ring of 8)): formed B1-N2; Ea = 0.86 eV; energy change -0.45 eV

BC=[C:1]=C=C(Br)CO[NH2:2] → [BH2-]=C[C:1]1=C=C(Br)CO[NH2+:2]1 (ring closure (ring of 6)): formed C1-N2; Ea = 1.40 eV; energy change +0.94 eV

B[CH:1]=C=C=C(Br)[CH2:2]ON → B[CH2:1]C#C/C(Br)=[CH:2]/ON (rearrangement): broken C2-H3; formed C1-H3; Ea = 2.29 eV; energy change -0.11 eV

BC=C=[C:1]=[C:2](Br)CO[NH2:3] → BC=C=[CH:1][C:2]1(Br)CO[NH:3]1 (rearrangement): broken N3-H4; formed C1-H4, C2-N3; Ea = 3.09 eV; energy change -0.03 eV

* * *

NC[C:1](C(=O)CC1CC1)([OH:2])[F:3] → NC[C:1](C(=O)CC1CC1)=[O:2].[FH:3] (loss of hydrogen fluoride): broken C1-F3, O2-H4; formed F3-H4; Ea = 2.06 eV; energy change +0.65 eV

O[C:3](F)(C(CC1CC1)=[O:4])[CH2:2][NH2:1] → O/[C:3](F)=C(/CC1CC1)[OH:4].[NH:1]=[CH2:2] (fragmentation): broken N1-H5, C2-C3; formed O4-H5; Ea = 2.44 eV; energy change +1.95 eV

NCC(O)(F)C(=[O:1])[CH2:2]C1CC1 → NCC(O)(F)/C([OH:1])=[CH:2]/C1CC1 ([1,3] hydrogen shift): broken C2-H3; formed O1-H3; Ea = 3.43 eV; energy change +0.29 eV

N[CH2:1][C:2](F)(C(=O)CC1CC1)[OH:3] → N[CH3:1].O=C(CC1CC1)[C:2](F)=[O:3] (loss of methylamine): broken C1-C2, O3-H4; formed C1-H4; Ea = 3.97 eV; energy change +0.75 eV

O=[C:2](C(O)(F)C[NH2:1])[CH2:3]C1CC1 → C1CC1[CH3:3].O=[C:2]1C(O)(F)C[NH:1]1 (fragmentation): broken N1-H4, C2-C3; formed N1-C2, C3-H4; Ea = 4.21 eV; energy change +0.85 eV